Calculated reaction path (electronic energies, gas phase; ±0.6 kcal/mol)

CCCCCNCF → C=NCCCCC.F (loss of hydrogen fluoride)

Start (Å)
C -1.276 -0.140 -3.183
C -1.085 -0.049 -1.676
C 0.114 0.814 -1.302
C 0.283 1.040 0.196
C 0.582 -0.227 0.976
N 0.821 0.091 2.379
C 1.147 -1.000 3.199
F 0.125 -1.974 3.266
H -1.442 0.848 -3.612
H -2.129 -0.766 -3.440
H -0.393 -0.565 -3.661
H -1.983 0.371 -1.214
H -0.967 -1.053 -1.264
H 0.011 1.784 -1.794
H 1.025 0.362 -1.706
H -0.628 1.497 0.596
H 1.093 1.749 0.375
H -0.230 -0.950 0.859
H 1.491 -0.693 0.586
H 0.057 0.627 2.769
H 2.019 -1.517 2.805
H 1.314 -0.671 4.221

Saddle point (Å), 44.0 kcal/mol above the start
C -1.098 -0.171 -3.280
C -0.973 -0.126 -1.765
C 0.150 0.802 -1.318
C 0.248 0.993 0.192
C 0.465 -0.316 0.933
N 0.707 -0.073 2.347
C 1.360 -0.853 3.128
F -0.573 -0.866 4.206
H -1.330 0.815 -3.680
H -1.886 -0.854 -3.595
H -0.165 -0.504 -3.737
H -1.915 0.207 -1.323
H -0.795 -1.137 -1.389
H 0.007 1.781 -1.780
H 1.104 0.421 -1.697
H -0.665 1.461 0.565
H 1.073 1.669 0.424
H -0.415 -0.956 0.861
H 1.323 -0.855 0.533
H 0.005 0.444 2.888
H 1.909 -1.680 2.692
H 1.412 -0.627 4.176

Product (Å), 1.8 kcal/mol from the start
C -1.111 -0.205 -3.253
C -0.990 -0.220 -1.737
C 0.169 0.642 -1.249
C 0.257 0.777 0.267
C 0.460 -0.558 0.968
N 0.616 -0.351 2.398
C 1.671 -0.766 2.962
F -1.182 1.046 3.703
H -1.303 0.804 -3.616
H -1.923 -0.845 -3.596
H -0.189 -0.555 -3.719
H -1.919 0.139 -1.287
H -0.858 -1.249 -1.395
H 0.072 1.641 -1.682
H 1.107 0.231 -1.633
H -0.648 1.243 0.659
H 1.089 1.434 0.528
H -0.419 -1.188 0.831
H 1.327 -1.087 0.551
H -0.536 0.527 3.235
H 2.460 -1.283 2.414
H 1.798 -0.605 4.026

Changing bonds at start, saddle and product (Å; atoms numbered as listed): N6–H20 1.01, 1.03, 1.67; C7–F8 1.41, 2.21, 3.46; F8–H20 2.65, 1.95, 0.95